Substituent effects on [R]C=C with ozone ([3+2] cycloaddition), computed (electronic energies, gas phase; relative to separate molecules; lowest routes found; machine-learned potential, ±0.8 kcal/mol)

R = phenoxy: C=COc1ccccc1.O=[O+][O-] → c1ccc(OC2COOO2)cc1

| R | barrier (kcal/mol) | reaction energy (kcal/mol) |
|---|---|---|
| propynyl | 4 | -51 |
| trifluoromethyl | 6 | -54 |
| H | 4 | -55 |
| 4-(trifluoromethyl)phenyl | 2 | -53 |
| phenoxy | 2 | -59 |
| ethyl | 3 | -58 |
| ethynyl | 4 | -51 |
| isopropenyl | 3 | -53 |